Computed reactions, easiest found (gas phase, electronic energies; reactants and products apart; closed-shell steps only; from a machine-learned potential)

Reactions of CC(C)(CN)C1CC1=S

| product | barrier (eV) | reaction energy (eV) | kind |
|---|---|---|---|
| C=C(C=S)C(C)(C)CN | 2.52 ± 0.09 | -0.64 ± 0.03 |  |
| CC(C)(/C=C\C=S)CN | 2.81 ± 0.03 | -0.62 ± 0.03 |  |
| C=CC(=S)C(C)(C)CN | 2.99 ± 0.09 | -0.70 ± 0.03 |  |
| C=N.CC(C)C1CC1=S | 4.59 ± 0.03 | 1.01 ± 0.03 |  |

* * *

Reactions of CCC(F)B/C=C/CS

| product | barrier (eV) | reaction energy (eV) | kind |
|---|---|---|---|
| CCB(/C=C/CS)CF | 2.04 ± 0.03 | -0.26 ± 0.03 |  |
| CC[C@@H](F)BC[C@@H]1CS1 | 2.21 ± 0.03 | 0.07 ± 0.03 |  |
| CC[C@@H](F)BC[C@H]1CS1 | 2.21 ± 0.03 | 0.09 ± 0.03 |  |
| C/C=C/B/C=C/CS.F | 2.48 ± 0.03 | 0.20 ± 0.03 | loss of hydrogen fluoride |
| CC[C@@H](F)B[C@@H]1C[C@H]1S | 2.88 ± 0.09 | 0.25 ± 0.03 |  |
| CCCB(F)/C=C/CS | 3.19 ± 0.03 | -2.36 ± 0.03 |  |

* * *

Reactions of CCCC1(C)C[OH+]1

| product | barrier (eV) | reaction energy (eV) | kind |
|---|---|---|---|
| CCC[C+](C)CO | 0.30 ± 0.01 | -0.13 ± 0.01 | ring opening |

* * *

Reactions of CC(C)=C=C(S)C(C)(C)C

| product | barrier (eV) | reaction energy (eV) | kind |
|---|---|---|---|
| CC(C)=CC(=S)C(C)(C)C | 1.86 ± 0.03 | -0.62 ± 0.03 | [1,3] hydrogen shift |
| CC(C)C1=C(C(C)(C)C)S1 | 2.30 ± 0.03 | 0.43 ± 0.03 |  |
| CC(C)=CC1(S)CC1(C)C | 2.40 ± 0.09 | -0.12 ± 0.03 |  |
| C=C(C)C#CC(C)(C)C.S | 2.61 ± 0.03 | 0.86 ± 0.03 | loss of hydrogen sulfide |
| C=C(C)C.CC(C)C#CS | 2.75 ± 0.03 | 1.21 ± 0.03 |  |
| C.CC#CC(=S)C(C)(C)C | 3.42 ± 0.03 | 0.72 ± 0.03 | loss of methane |

* * *

Reactions of N=C=NOC1(Cl)CC1(O)O

| product | barrier (eV) | reaction energy (eV) | kind |
|---|---|---|---|
| N=C=N.O=C(O)CC(=O)Cl | 0.65 ± 0.03 | -3.63 ± 0.03 |  |
| C=C(ON=C=N)C(=O)O.Cl | 1.17 ± 0.03 | -0.89 ± 0.03 | loss of hydrogen chloride |
| N=C=NOC1(Cl)CC1=O.O | 2.16 ± 0.03 | 1.01 ± 0.03 | loss of water |
| N=C1NO[C@@]2(Cl)C[C@@]2(O)O1 | 2.41 ± 0.03 | -0.80 ± 0.03 |  |

* * *

Reactions of CSC1(O)CCOCC1

| product | barrier (eV) | reaction energy (eV) | kind |
|---|---|---|---|
| CS.O=C1CCOCC1 | 2.01 ± 0.03 | 0.57 ± 0.03 | loss of methanethiol |
| CSC1=CCOCC1.O | 3.03 ± 0.03 | 0.70 ± 0.03 | loss of water |
| C=CC(O)(CCO)SC | 3.47 ± 0.03 | 0.69 ± 0.03 |  |
| CCOCCC(=O)SC | 3.80 ± 0.03 | 0.06 ± 0.03 |  |

* * *

Reactions of NC=C=CSN.NCOC1=NC1

| product | barrier (eV) | reaction energy (eV) | kind |
|---|---|---|---|
| N/C=C/[C@@H](SN)[C@]1(OCN)C=N1 | 1.98 ± 0.04 | -1.25 ± 0.04 | addition |
| N=C/C=C/SN.NCOC1=NC1 | 2.46 ± 0.04 | -0.75 ± 0.04 | hydrogen shift, carried by another molecule |

* * *

Reactions of C#CCC(O)O.C=C(Br)C#CS

| product | barrier (eV) | reaction energy (eV) | kind |
|---|---|---|---|
| C=C(Br)C(=C=S)C(=C)CC(O)O | 0.87 ± 0.04 | -2.29 ± 0.04 | addition |
| OC(O)CC1=CC(S)=C=C(Br)C1 | 1.30 ± 0.04 | -1.63 ± 0.04 | [4+2] cycloaddition |
| CC(Br)(C#CS)C=C=CC(O)O | 1.53 ± 0.04 | -1.16 ± 0.04 | addition |
| C=C(Br)C#CSC(=C)CC(O)O | 2.27 ± 0.04 | -1.59 ± 0.04 | addition |

* * *

Reactions of N#CC1CN1.NC/N=C/CS

| product | barrier (eV) | reaction energy (eV) | kind |
|---|---|---|---|
| N/C=N/[C@@H](CS)/N=C/[C@H]1CN1 | 1.53 ± 0.03 | -0.75 ± 0.03 | addition |
| N=C(NC/N=C/CS)C1CN1 | 2.25 ± 0.03 | -0.74 ± 0.03 | addition |

* * *

Reactions of CCN(N)CF.O=C(O)SCO

| product | barrier (eV) | reaction energy (eV) | kind |
|---|---|---|---|
| CCN(CF)NC(=O)SCO.O | 2.16 ± 0.04 | -0.08 ± 0.04 |  |

* * *

Reactions of CP1CC1F.N=C1CC1=S

| product | barrier (eV) | reaction energy (eV) | kind |
|---|---|---|---|
| CP1CC1(F)SC1=C(N)C1 | 2.25 ± 0.03 | -1.00 ± 0.03 | addition |

* * *

Reactions of CO[C@@H]1[C@@H](C)[C@]1(F)Cl

| product | barrier (eV) | reaction energy (eV) | kind |
|---|---|---|---|
| C/C=C(\F)C(Cl)OC | 1.82 ± 0.09 | -0.64 ± 0.02 |  |
| COC1C(C)=C1F.Cl | 3.39 ± 0.02 | 1.62 ± 0.02 | loss of hydrogen chloride |
| C[C@H](C=O)[C@](C)(F)Cl | 3.41 ± 0.09 | -1.58 ± 0.02 |  |
| COC1=C(Cl)C1C.F | 3.65 ± 0.02 | 1.44 ± 0.02 | loss of hydrogen fluoride |